Calculated relative energies of isomers, eV (electronic energies, gas phase; best shapes found; machine-learned potential, ±0.03 eV)

| isomer | energy |
|---|---|
| CC1(C)CC1C(=O)C=N | 0.00 |
| C=C(C)C/C=C1\CNO1 | 2.46 |
| CC1(C)CC1C1=CNO1 | 2.69 |
| CC1(C)C[C@@H]1[C@@H]1[C]NO1 | 4.01 |

---

| isomer | energy |
|---|---|
| CC(P)C(=S)CSNC=N | 0.00 |
| C[C@@H](P)[C@@]1(S)CSN2CN21 | 1.61 |
| [CH2-]/[NH+]=N/SCC(=S)C(C)P | 1.91 |
| CC(P)C(=S)CSN1CN1 | 1.91 |
| CC(P)C1([S-])CSN2C[NH+]21 | 2.64 |